Calculated relative energies of isomers, kJ/mol (gas phase, no zero-point energy; best shapes found; ±2 kJ/mol)

C[C@H](C(N)=O)[C@@H]1CN1  0
CN/C=C/C(=N)OC  52
COC(=N)/C=C/CN  60
C/N=C/C=C(/N)OC  96
COC(=N)CC1CN1  108
COC(N)/C=C\C=N  109
CO/C(N)=C\C1CN1  168

---

CC(C)(CF)C(N)Cl  0
C[C@H](N)[C@](C)(F)CCl  4
C[C@H](N)[C@@](C)(Cl)CF  16